Calculated reactions, lowest barriers found (electronic energies, gas phase; products apart; closed-shell steps only; from a machine-learned potential)

Reactions of CC(=O)[C@@H]1CC[C@H](C(N)=O)C1=O
- CC(=O)C1CCC=C1O.N=C=O: reaction energy 28.5 ± 0.8 kcal/mol, barrier 45.1 ± 0.8 kcal/mol  (loss of isocyanic acid)

* * *

Reactions of CS(=O)(=O)[C@@H]1CC[C@@H](CCl)C1=O
- CS(=O)(=O)C1CCC(CCl)=C1O: reaction energy 6.7 ± 0.8 kcal/mol, barrier 52.3 ± 0.8 kcal/mol
- CS(=O)(=O)C1=C(O)C(CCl)CC1: reaction energy 2.9 ± 0.8 kcal/mol, barrier 62.3 ± 0.8 kcal/mol
- C=S(=O)(O)C1CCC(CCl)C1=O: reaction energy 48.0 ± 0.9 kcal/mol, barrier 64.4 ± 0.8 kcal/mol  ([1,3] hydrogen shift)
- C=S1(=O)OC2(O)C(CCl)CCC21: reaction energy 58.0 ± 0.8 kcal/mol, barrier 64.7 ± 0.8 kcal/mol
- CS(=O)(=O)CCCC(=C=O)CCl: reaction energy 23.9 ± 0.8 kcal/mol, barrier 84.3 ± 0.9 kcal/mol
- CS(=O)(=O)C(C=O)C/C=C/CCl: reaction energy 26.2 ± 0.8 kcal/mol, barrier 88.5 ± 0.9 kcal/mol
- C=CC(CCl)C(=O)C=S(C)(=O)O: reaction energy 56.1 ± 0.8 kcal/mol, barrier 96.0 ± 0.9 kcal/mol

* * *

Reactions of CC(=O)C[C@@H]1CC[C@@H](Br)C1=O
- C[C@]1(O)CC2=C(O1)[C@H](Br)CC2: reaction energy 10.9 ± 0.8 kcal/mol, barrier 47.0 ± 0.8 kcal/mol
- C[C@@]1(O)C[C@@H]2CCC(Br)=C2O1: reaction energy 12.8 ± 0.8 kcal/mol, barrier 48.6 ± 0.8 kcal/mol
- CC(=O)CC1CCC(Br)=C1O: reaction energy 8.4 ± 0.8 kcal/mol, barrier 78.1 ± 0.8 kcal/mol  ([1,3] hydrogen shift)
- O=C1C[C@@H]2CC[C@@H](Br)[C@]2(O)C1: reaction energy -4.0 ± 0.8 kcal/mol, barrier 86.2 ± 0.8 kcal/mol
- CC(=O)CC(=C=O)CCCBr: reaction energy 23.6 ± 0.8 kcal/mol, barrier 86.3 ± 0.8 kcal/mol
- C[C@]1(O)C[C@@H]2C[C@H]1[C@@H](Br)C2=O: reaction energy 2.9 ± 0.8 kcal/mol, barrier 87.2 ± 0.8 kcal/mol
- C.O=C=C[C@@H]1CC[C@@H](Br)C1=O: reaction energy 29.2 ± 0.8 kcal/mol, barrier 91.3 ± 0.8 kcal/mol  (loss of methane)

* * *

Reactions of O=C1[C@@H](O)CC[C@H]1Oc1ccccc1
- O[C@H]1CC[C@H]2OC3=C[C@H]4C=C[C@@H]3[C@@]12O4: reaction energy 53.4 ± 0.7 kcal/mol, barrier 64.6 ± 0.6 kcal/mol

* * *

Reactions of O=C1[C@H]([C@@H]2CO2)CC[C@@H]1c1ccc(Cl)cc1
- CC(=O)[C@@H]1CC[C@H](c2ccc(Cl)cc2)C1=O: reaction energy -31.0 ± 1.1 kcal/mol, barrier 66.1 ± 2.3 kcal/mol

* * *

Reactions of COC1CCCC1=O
- C=O.OC1=CCCC1: reaction energy 20.2 ± 0.3 kcal/mol, barrier 59.7 ± 0.3 kcal/mol  (loss of formaldehyde)
- COC1CCC=C1O: reaction energy 9.4 ± 0.3 kcal/mol, barrier 73.8 ± 0.3 kcal/mol  ([1,3] hydrogen shift)
- COC1=C(O)CCC1: reaction energy 8.8 ± 0.3 kcal/mol, barrier 78.6 ± 0.3 kcal/mol  ([1,3] hydrogen shift)
- CCCC(=C=O)OC: reaction energy 29.4 ± 0.3 kcal/mol, barrier 81.4 ± 0.4 kcal/mol
- C=CCC(C=O)OC: reaction energy 22.9 ± 0.3 kcal/mol, barrier 85.3 ± 0.3 kcal/mol
- C=CC/C(O)=C\OC: reaction energy 29.3 ± 0.3 kcal/mol, barrier 88.9 ± 2.0 kcal/mol
- C=CC(OC)C(=C)O: reaction energy 26.1 ± 0.3 kcal/mol, barrier 91.7 ± 2.0 kcal/mol

* * *

Reactions of N[C@@H]1CC[C@H](C2CCC2)C1=O
- C=C.C=C[C@H]1CC[C@@H](N)C1=O: reaction energy 23.8 ± 0.8 kcal/mol, barrier 68.9 ± 2.1 kcal/mol  (retro-[2+2] cycloaddition)

* * *

Reactions of C#C[C@@H]1CC[C@@H](S(C)(=O)=O)C1=O
- C#CC1CCC(S(C)(=O)=O)=C1O: reaction energy 4.1 ± 0.8 kcal/mol, barrier 54.4 ± 0.8 kcal/mol  ([1,3] hydrogen shift)
- CS(=O)(=O)C1CCc2ccoc21: reaction energy -23.2 ± 0.8 kcal/mol, barrier 68.7 ± 0.8 kcal/mol
- C#CC1=C(O)C(S(C)(=O)=O)CC1: reaction energy 1.9 ± 0.8 kcal/mol, barrier 72.1 ± 0.8 kcal/mol
- C#CC(C)C(=O)C(=C)S(C)(=O)=O: reaction energy 20.0 ± 0.8 kcal/mol, barrier 107.9 ± 0.9 kcal/mol